Calculated reactions, lowest barriers found (electronic energies, gas phase; reactants and products apart)

reaction, reaction energy, barrier (kcal/mol)
CC1=C(CCl)CSC1(N)O>>C/C(C(N)=O)=C(/CS)CCl,-5 ± 1,32 ± 1
CC1=C(CCl)CSC1(N)O>>CC1=C(CCl)CSC1=O.N,-5 ± 1,38 ± 1
CC1=C(CCl)CSC1(N)O>>C/C(C(=N)O)=C(/CS)CCl,8 ± 1,42 ± 1
CC1=C(CCl)CSC1(N)O>>CC1=C(CCl)CSC1=N.O,3 ± 1,44 ± 1
CC1=C(CCl)CSC1(N)O>>Cc1c(CCl)csc1O.N,5 ± 1,58 ± 1
CC1=C(CCl)CSC1(N)O>>C[C@@]12O[C@]1(N)SC[C@H]2CCl,11 ± 1,69 ± 1
FB(F)F.FC[SiH2]Cl>>C[SiH](F)Cl.FB(F)F,-65 ± 1,23 ± 1
FB(F)F.FC[SiH2]Cl>>FBF.FC[SiH](F)Cl,-2 ± 1,24 ± 1
FB(F)F.FC[SiH2]Cl>>FB(F)Cl.FC[SiH2]F,7 ± 1,25 ± 1
OB(O)[SiH2]Cl.S>>O.OB(S)[SiH2]Cl,13 ± 1,33 ± 1
OB(O)[SiH2]Cl.S>>OB(O)S.[SiH3]Cl,-16 ± 1,39 ± 1
OB(O)[SiH2]Cl.S>>OBO.S[SiH2]Cl,-20 ± 1,49 ± 1
Nc1ccccc1.[SiH3]Cl>>Cl[SiH2]Nc1ccccc1.[H][H],-12 ± 1,37 ± 1
Nc1ccccc1.[SiH3]Cl>>NC1=CCC=CC1[SiH2]Cl,1 ± 1,44 ± 1
Nc1ccccc1.[SiH3]Cl>>N[C@H]1C=C[C@H]([SiH2]Cl)C=C1,7 ± 1,45 ± 1
Nc1ccccc1.[SiH3]Cl>>NC1([SiH2]Cl)C=CCC=C1,8 ± 1,45 ± 1
Nc1ccccc1.[SiH3]Cl>>NC1=CC([SiH2]Cl)C=CC1,0 ± 1,45 ± 1
Nc1ccccc1.[SiH3]Cl>>N[C@@H]1C=CC=C[C@H]1[SiH2]Cl,5 ± 1,61 ± 1
CC(=O)[SiH2]Cl.c1ccncc1>>CC(=O)[Si@@H](Cl)[C@H]1C=CCN=C1,-1 ± 1,38 ± 1
CC(=O)[SiH2]Cl.c1ccncc1>>CC(=O)[SiH](Cl)N1C=CC=CC1,-13 ± 1,38 ± 1
CC(=O)[SiH2]Cl.c1ccncc1>>CC(=O)[Si@@H](Cl)[C@@H]1C=CCN=C1,-1 ± 1,38 ± 1
CC(=O)[SiH2]Cl.c1ccncc1>>CC(=O)[Si@@H](Cl)[C@H]1C=CCC=N1,-1 ± 1,40 ± 1
CC(=O)[SiH2]Cl.c1ccncc1>>CC(=O)[SiH](Cl)N1C=CCC=C1,-15 ± 1,46 ± 1
CC(=O)[SiH2]Cl.c1ccncc1>>CC(=O)[SiH](Cl)C1C=CNC=C1,-3 ± 1,55 ± 1
CC(=O)[SiH2]Cl.c1ccncc1>>C=C(OC1C=CC=NC1)[SiH2]Cl,24 ± 1,56 ± 1
CC(=O)[SiH2]Cl.c1ccncc1>>O=C(CC1C=CCN=C1)[SiH2]Cl,12 ± 1,70 ± 1
CC(=O)[SiH2]Cl.c1ccncc1>>O=C(CC1C=CCC=N1)[SiH2]Cl,8 ± 1,72 ± 1
C=CC(=C)C.COC[SiH2]Cl>>COC[SiH](Cl)CC=C(C)C,-33 ± 1,31 ± 1
C=CC(=C)C.COC[SiH2]Cl>>C/C=C(/C)C[SiH](Cl)COC,-32 ± 1,32 ± 1
C=CC(=C)C.COC[SiH2]Cl>>COC(CC=C(C)C)[SiH2]Cl,-22 ± 1,48 ± 2
C=CC(=C)C.COC[SiH2]Cl>>C/C=C(\C)C[SiH](Cl)COC,-32 ± 1,51 ± 1
FC(F)(F)[SiH2]Cl.Nc1ccccc1>>N[C@H]1C=C[C@H]([Si@@H](Cl)C(F)(F)F)C=C1,5 ± 1,38 ± 1
FC(F)(F)[SiH2]Cl.Nc1ccccc1>>NC1=C[C@@H]([Si@@H](Cl)C(F)(F)F)C=CC1,-1 ± 1,39 ± 1
FC(F)(F)[SiH2]Cl.Nc1ccccc1>>NC1=CCC=C[C@@H]1[Si@H](Cl)C(F)(F)F,0 ± 1,40 ± 1
FC(F)(F)[SiH2]Cl.Nc1ccccc1>>NC1([SiH](Cl)C(F)(F)F)C=CCC=C1,8 ± 1,40 ± 1
FC(F)(F)[SiH2]Cl.Nc1ccccc1>>NC1=C[C@@H]([Si@H](Cl)C(F)(F)F)C=CC1,-1 ± 1,40 ± 1
BC.Cl[SiH2]c1ccco1>>CBC1([SiH2]Cl)C=CCO1,-11 ± 1,28 ± 1
BC.Cl[SiH2]c1ccco1>>CB[C@@H]1C=C[C@@H]([SiH2]Cl)O1,-7 ± 1,30 ± 1
BC.Cl[SiH2]c1ccco1>>BCC1([SiH2]Cl)C=CCO1,1 ± 1,44 ± 1